Computed reactions, easiest found (electronic energies, gas phase)

reaction, reaction energy, barrier (kJ/mol)
C=C1OCCNC1=N -> C=C1OCCN=C1N | -19 ± 2 | 181 ± 2
C=C1OCCNC1=N -> C=CNC(=N)C(C)=O | -38 ± 2 | 274 ± 2
C=C1OCCNC1=N -> C=C(C#N)OCCN | 33 ± 2 | 280 ± 2
C=C1OCCNC1=N -> CC12N=C1NCCO2 | 143 ± 2 | 281 ± 9
C=C1OCCNC1=N -> C=CNC(=N)C(=C)O | 2 ± 2 | 324 ± 2
C=C1OCCNC1=N -> C=COC(=C)C(=N)N | 46 ± 2 | 325 ± 2
C=C1OCCNC1=N -> C=COCCNC#N | 52 ± 2 | 444 ± 2